Calculated reactions (gas phase, no zero-point energy; closed-shell steps only; machine-learned potential)

reaction, barrier (kcal/mol)
BC[C@@](C)(CBr)[C@H](S)Cl -> BCC(C)(C=S)CBr.Cl | 39.6 ± 0.7
BC[C@@](C)(CBr)[C@H](S)Cl -> BCC(C)CBr.S=CCl | 74.4 ± 0.6
C/C=C\P(C)C1CC1 -> C=CCC(C)/C=P/C | 61.1 ± 0.6
C/C=C\P(C)C1CC1 -> C1=CC1.CC/C=P/C | 65.8 ± 0.6
C/C=C\P(C)C1CC1 -> C=CCP(C)/C=C\C | 68.1 ± 2.1
C/C=C\P(C)C1CC1 -> C1CC1.C=C/C=P/C | 70.5 ± 0.6
C/C=C\P(C)C1CC1 -> CC1C=P(C)=CCC1 | 71.0 ± 2.1
C/C=C\P(C)C1CC1 -> C.C=C/C=P/C1CC1 | 73.2 ± 0.6
C/C=C\P(C)C1CC1 -> C[C@@H]1CP(C)[C@H]2C[C@@H]12 | 96.7 ± 0.6
C/C=C\P(C)C1CC1 -> C/C=C\C1CCP1C | 106.7 ± 2.1
N[C@@]12CC=C(Cl)[C@]1(N)C2 -> NC1=C(Cl)C=CC(N)C1 | 42.8 ± 0.6
N[C@@]12CC=C(Cl)[C@]1(N)C2 -> N=C1CCC(Cl)=C(N)C1 | 47.1 ± 0.6
N[C@@]12CC=C(Cl)[C@]1(N)C2 -> NC1=CCC(Cl)=C(N)C1 | 48.3 ± 0.6
N[C@@]12CC=C(Cl)[C@]1(N)C2 -> C=C/C(Cl)=C(/N)C(=C)N | 52.5 ± 2.1
N[C@@]12CC=C(Cl)[C@]1(N)C2 -> CC1(N)C(N)=CC=C1Cl | 71.7 ± 0.7
CNOC(=O)C(=O)CCN -> C=N.NCCC(=O)C(=O)O | 45.4 ± 0.7
CNOC(=O)C(=O)CCN -> CNOC(=O)/C(O)=C/CN | 76.4 ± 0.7
CCC(C=N)C=O -> C#N.CC/C=C\O | 39.5 ± 0.5
CCC(C=N)C=O -> C#N.CC/C=C/O | 40.0 ± 0.5
CCC(C=N)C=O -> C=C.N/C=C/C=O | 61.0 ± 0.5
CCC(C=N)C=O -> CC/C(C=N)=C\O | 66.7 ± 0.5
CCC(C=N)C=O -> C/C=C/C=N.C=O | 72.7 ± 0.6
CCC(C=N)C=O -> CC[C@@H]1C=N[C@H]1O | 79.6 ± 0.5
CCC(C=N)C=O -> CC/C(C=O)=C/N | 80.5 ± 0.5
CCC1=C(O)N[C@@H](N)[C@@H]1C -> CCC1=C([O-])[NH2+][C@@H](N)[C@@H]1C | 43.8 ± 0.7
CCC1=C(O)N[C@@H](N)[C@@H]1C -> CCC1=C(O)N=CC1C.N | 46.0 ± 0.7
CCC1=C(O)N[C@@H](N)[C@@H]1C -> CC[C@H](C(=N)O)[C@@H](C)C=N | 57.2 ± 0.7
CCC1=C(O)N[C@@H](N)[C@@H]1C -> CCC1=C([OH2+])[N-][C@@H](N)[C@@H]1C | 79.8 ± 0.7
CCC1=C(O)N[C@@H](N)[C@@H]1C -> CC[C@H]1C(O)=N[C@@H](N)[C@@H]1C | 83.1 ± 0.7
C#CSN1C(=O)C1(C)OC -> C#C/[S+]=N/C([O-])=C(/C)OC | 6.4 ± 0.7
C#CSN1C(=O)C1(C)OC -> C#CSC(=O)/N=C(\C)OC | 18.3 ± 0.7
CC1=N[C@@H](C)OC(=S)[C@@H]1C -> C/C=C(C)\N=C\C.O=C=S | 39.3 ± 0.7
CC1=N[C@@H](C)OC(=S)[C@@H]1C -> C=C/N=C(/C)C(C)C(=O)S | 41.5 ± 0.7
CC1=N[C@@H](C)OC(=S)[C@@H]1C -> C.Cc1ncoc(=S)c1C | 66.6 ± 0.7
CC1=N[C@@H](C)OC(=S)[C@@H]1C -> C.Cc1cc(=S)oc(C)n1 | 68.8 ± 0.7
CC1=N[C@@H](C)OC(=S)[C@@H]1C -> CC(=C=S)/C(C)=N\C(C)O | 69.7 ± 0.7
C/N=N\SC(C)C -> CSC(C)C.N#N | 36.0 ± 2.1
C#C[C@@H](S)[C@@H](NC)OC -> C=C1S[C@H]1[C@@H](NC)OC | 60.2 ± 0.6
C#C[C@@H](S)[C@@H](NC)OC -> COC1C2[SH+][C-]2CN1C | 74.9 ± 2.1
C#C[C@@H](S)[C@@H](NC)OC -> C=C1CN[C@@H](OC)[C@@H]1S | 75.3 ± 2.1
CC(N)(CC=N)OCF -> C=CN.CC(=N)OCF | 44.8 ± 0.6
CC(N)(CC=N)OCF -> CC(N)(/C=C\N)OCF | 54.5 ± 0.6
CC(N)(CC=N)OCF -> C=C(N)OCF.C=CN | 59.7 ± 0.7
CC(N)(CC=N)OCF -> C/C(=C/C=N)OCF.N | 69.3 ± 0.6
CC(N)(CC=N)OCF -> C[C@@]1(N)C[C@@H](N)[C@@H](F)O1 | 88.4 ± 0.7
CC(N)(CC=N)OCF -> C.N=CCC(=N)OCF | 90.5 ± 2.1
C=CC(O/C=C/CC(C)=O)C(=C)C -> C=C/C=C(/C)CC(C=O)CC(C)=O | 32.2 ± 0.5